Calculated reactions, lowest barriers found (gas phase, no zero-point energy; products apart)

**CN1CCC(S)(CN)S1**
1. CN(S)CCC(=S)CN; barrier 34.7 ± 0.6 kcal/mol, energy change 16.8 ± 0.7 kcal/mol
2. CN1CCC([S-])(CN)[SH+]1; barrier 39.3 ± 0.6 kcal/mol, energy change 35.6 ± 0.6 kcal/mol
3. CN1CC=C(CN)S1.S; barrier 57.2 ± 0.7 kcal/mol, energy change 23.0 ± 0.6 kcal/mol
4. CN1CC/C(=C\N)S1.S; barrier 59.2 ± 0.6 kcal/mol, energy change 16.5 ± 0.6 kcal/mol
5. C=NCCC(S)(S)CN; barrier 65.6 ± 2.1 kcal/mol, energy change 6.5 ± 0.6 kcal/mol
6. CN1CCC([S-])(C=[NH2+])S1.[H][H]; barrier 67.3 ± 0.6 kcal/mol, energy change 45.9 ± 0.6 kcal/mol
7. CCN(C)SC(=S)CN; barrier 85.0 ± 0.6 kcal/mol, energy change 8.0 ± 0.6 kcal/mol